Calculated relative energies of isomers, kcal/mol (gas phase, electronic energies; best shapes found; from a machine-learned potential, ±0.6 kcal/mol)

isomer,energy
C=CCC(OC)C(C)=O,0.0
CO[C@]1(C(C)=O)C[C@@H]1C,1.4
C=CC/C(OC)=C(\C)O,7.9

---

isomer,energy
C[C@H]1N=C(C2NN2)O[C@@H]1C,0.0
C/C=C/CNC(=O)C1NN1,1.2
C=CC(C)O/C(N)=C/N=N,14.2
C=CC(C)OC(=N)C1NN1,18.2

---

isomer,energy
C=C1CCC(=O)C1(C)N,0.0
C[C@]12CCC(=O)[C@@]1(C)N2,3.4
C=C1CC=C(O)C1(C)N,9.7
C/C(N)=C(/C)CC=C=O,17.9

---

isomer,energy
N/C=C/C=O,0.0
N=CCC=O,7.4
N=C/C=C/O,9.7
NC1C=CO1,28.7
N[C]/C=C\O,35.9

---

isomer,energy
C[SiH2]OCN,0.0
COCN[SiH3],32.5
NCOC[SiH3],48.3

---

isomer,energy
C=CCCC(=S)NC,0.0
C=C1SCC(C)N1C,0.2
C=CCS/C(C)=N\C,13.9
C=CCSC(=C)NC,20.3